Addition, calculated reaction energy (electronic energies, gas phase; relative to separate molecules; closed-shell steps only; from a machine-learned potential, ±3 kJ/mol)

reaction energy in kJ/mol
- COC1(S)C=C1.N=N/C(Br)=C\O → CO[C@@]1(S)C[C@H]1[C@](Br)(C=O)N=N: -196
- N=C1CNN1S.O=C=C=C(O)P → N=C1CN(C(=O)/C=C(/O)P)N1S: -183
- BrSC1C=C1.N=C1OCC1Br → BrSC1=C[C@@H]1N[C@@H]1OC[C@H]1Br: -49
- CC#CN(C)S.FC1=NNN1 → C/C(=C\N(C)S)N1NN=C1F: -157
- NCPN.O/C=C/CCO → NPCNC(CO)CCO: -60
- C=Nc1ccsn1.COC(C)(N)O → C=NC1=NSC[C@@H]1O[C@](C)(N)OC: 33